Calculated reactions, lowest barriers found (gas phase, no zero-point energy; reactants and products apart; closed-shell steps only; machine-learned potential)

product, barrier, reaction energy (kcal/mol)

**O=C=C1OCC(C2=CN2)S1**
O=C1C(=S)OCC=C2NC12	11.6 ± 0.7	-43.4 ± 0.7  ([3,3] sigmatropic shift)
O=C1NC=C=CCOC1=S	22.4 ± 0.7	-63.3 ± 0.7
[O-]C1=C2OC[C@H](S2)C2=[NH+][C@H]21	23.3 ± 0.8	3.6 ± 2.1  (ring closure (ring of 6))
O=C=C([S-])OC/C=C1C=[NH+]/1	24.5 ± 2.2	16.3 ± 2.1  (ring opening)
O=CC1=[S+]C(C2=C[N-]2)CO1	41.4 ± 2.1	6.1 ± 2.1  ([1,6] hydrogen shift)

**F/C=C1\CCOCO1**
O=C1CCOCC1F	71.1 ± 2.1	-17.2 ± 0.6  ([1,3] shift of a group)
FCC1=[O+][CH-]OCC1	72.7 ± 0.6	41.5 ± 0.6  ([1,4] hydrogen shift)
C=O.O=C1CCC1F	77.3 ± 0.6	16.3 ± 0.6  (loss of formaldehyde)
C=C/C(=C\F)OCO	82.4 ± 0.6	8.3 ± 0.6
OCOCCC#CF	85.0 ± 0.6	39.6 ± 0.6
OCOCC=C=CF	87.7 ± 0.6	27.3 ± 0.6

**BC1OC1=O.N[C@H]1N[C@H]1Br**
O[C@H]1[BH2-]O/C1=[NH+]\[C@H]1N[C@H]1Br	20.4 ± 0.7	-45.1 ± 0.7

**COC(=O)c1cc[nH]c1C**
COC(=O)C1=CC=NC1C	51.1 ± 0.7	18.7 ± 0.7  ([1,5] hydrogen shift)
COC(=O)C1=CCN=C1C	51.3 ± 0.7	15.7 ± 0.7  ([1,5] hydrogen shift)
C=O.CC1NC=CC1=C=O	84.6 ± 0.8	66.2 ± 0.7  (loss of formaldehyde)
C=O.Cc1[nH]ccc1[C]O	103.1 ± 0.7	85.7 ± 0.7  (loss of formaldehyde)

**O=C[C@]12C[C@H]1SSN2**
O=C/C(CC=S)=[NH+]\[S-]	25.4 ± 0.6	15.2 ± 0.6
O=CC1=CCSSN1	38.9 ± 0.6	-16.0 ± 0.6
O[C@@H]1[C@]23C[C@]12SSN3	66.0 ± 0.6	29.3 ± 0.6

**CCSC#C/C(N)=C(/F)Cl**
C=C.N/C(C=C=S)=C(\F)Cl	42.1 ± 0.7	15.2 ± 0.7  (loss of ethylene)

**C=C1[C]NO1**
C=C=O.[C-]#[NH+]	11.9 ± 2.0	-65.1 ± 0.4  (retro-[2+2] cycloaddition)
C=C=C=[NH+][O-]	23.4 ± 0.4	-11.6 ± 0.4  (ring opening)
C1C2=C1ON2	48.0 ± 0.3	47.4 ± 0.4  (ring closure (ring of 3))

**C=C1CCNC1(C)C**
C=C1[CH-]C[NH2+]C1(C)C	66.7 ± 0.6	53.8 ± 0.6  (hydrogen shift)
C=NC(C)(C)C(=C)C	75.9 ± 2.1	13.8 ± 0.6
CC1(C)N2CCC21C	89.9 ± 0.6	27.2 ± 0.6
C=C1CC=NC1(C)C.[H][H]	103.5 ± 0.6	24.7 ± 0.6  (loss of hydrogen)